Lowest calculated barriers found (gas phase, no zero-point energy; relative to the pair in contact; products in contact; closed-shell steps only)

CC(=O)[O-].CC1=CC(=O)C=CC1=O
* CC(=O)OC1C=C([O-])C(C)=CC1=O, activation energy 10.6 ± 0.5 kcal/mol, energy change 7.6 ± 0.5 kcal/mol

CC1=CC(=O)C=CC1=O.C[S-]
* CSC1C=C([O-])C(C)=CC1=O, activation energy 4.7 ± 0.8 kcal/mol, energy change 1.4 ± 0.8 kcal/mol
* CSC1C=C([O-])C=C(C)C1=O, activation energy 5.0 ± 0.8 kcal/mol, energy change 2.2 ± 0.8 kcal/mol
* CSC1C(=O)C=CC([O-])=C1C, activation energy 6.3 ± 0.8 kcal/mol, energy change 2.5 ± 0.8 kcal/mol
* CSOc1ccc([O-])c(C)c1, activation energy 54.6 ± 2.1 kcal/mol, energy change 9.4 ± 0.8 kcal/mol
* Cc1cc([O-])ccc1OCS, activation energy 56.0 ± 0.8 kcal/mol, energy change 4.6 ± 0.8 kcal/mol
* Cc1cc(OCS)ccc1[O-], activation energy 57.1 ± 0.8 kcal/mol, energy change 3.3 ± 0.8 kcal/mol

O=C1C=CC(=O)C(Cc2ccccc2)=C1.[F-]
* O=C1C=CC([O-])(F)C=C1Cc1ccccc1, activation energy 5.4 ± 1.1 kcal/mol, energy change -10.5 ± 1.1 kcal/mol

COC(=O)C1=CC(=O)C=CC1=O.[Cl-]
* CCl.O=C1C=CC(=O)C(C(=O)[O-])=C1, activation energy 62.5 ± 0.9 kcal/mol, energy change 2.9 ± 0.9 kcal/mol
* COC(=O)C(=C=O)/C=C([O-])\C=C/Cl, activation energy 63.0 ± 2.2 kcal/mol, energy change 43.0 ± 0.9 kcal/mol
* CO/C([O-])=C(/C=C=O)C(=O)/C=C\Cl, activation energy 65.2 ± 2.2 kcal/mol, energy change 39.4 ± 0.9 kcal/mol

C=C[O-].COC1=CC(=O)C=CC1=O
* C=COC1C=C([O-])C(OC)=CC1=O, activation energy 8.9 ± 0.5 kcal/mol, energy change 2.9 ± 0.6 kcal/mol
* C=COC1C(=O)C=CC([O-])=C1OC, activation energy 16.1 ± 0.5 kcal/mol, energy change 7.2 ± 0.5 kcal/mol
* C=COC.O=C1C=CC(=O)C([O-])=C1, activation energy 58.0 ± 0.5 kcal/mol, energy change -16.9 ± 0.5 kcal/mol

C=[N+]([O-])[O-].CP(C)C1=CC(=O)C=CC1=O
* C=[N+]([O-])OP(C)C1(C)C=C([O-])C=CC1=O, activation energy 50.3 ± 1.1 kcal/mol, energy change -9.3 ± 1.1 kcal/mol